Computed reactions and their energies (electronic energies, gas phase; products apart; ±0.6 kcal/mol)

# C=C(CN)[C@@H]1C[C@H]1O

| product | reaction energy (kcal/mol) |
|---|---|
| NCC1=CCC(O)C1 | -26.0 |
| C/C(=C/CC=O)CN | -17.5 |
| C=C(CN)C/C=C/O | -9.7 |
| C=C(CN)C(C)C=O | -18.4 |
| C[C@]1([C@@H]2C[C@H]2O)CN1 | 6.9 |
| C=C(CN)C1=CC1.O | 31.7 |
| C=C(CN)C1C=C1.O | 37.0 |


# CCC(N)(C=N)OC

| product | reaction energy (kcal/mol) |
|---|---|
| C=O.CC/C(N)=C/N | 14.0 |
| C/C=C(\N)C=N.CO | 14.7 |
| CCC(=N)C=N.CO | 13.4 |
| CCC(N)=C=N.CO | 31.0 |
| C=N.CCC(=N)OC | 12.2 |
| CC.COC(=N)C=N | 8.7 |